Calculated reaction path (gas phase, electronic energies; machine-learned potential, ±0.7 kcal/mol)

C=CCCC(=S)CC(C)=O → C=CCSC(=C)CC(C)=O ([3,3] sigmatropic shift)

Start (Å)
C 0.51 0.34 0.35
C 0.29 -1.06 0.85
S 1.96 1.07 0.37
C -0.73 1.05 -0.15
C -1.47 1.61 1.06
C -1.15 3.02 1.43
O -2.24 0.92 1.68
C 0.14 -2.06 -0.31
C 1.37 -2.14 -1.16
C 1.38 -1.93 -2.48
H 1.13 -1.35 1.48
H -0.63 -1.08 1.45
H -1.39 0.34 -0.64
H -0.45 1.85 -0.83
H -1.56 3.26 2.41
H -1.58 3.69 0.68
H -0.07 3.18 1.42
H -0.72 -1.80 -0.93
H -0.07 -3.04 0.13
H 2.29 -2.37 -0.65
H 0.48 -1.68 -3.02
H 2.30 -2.00 -3.05

Saddle point (Å), 27.4 kcal/mol above the start
C 0.38 0.15 0.34
C 0.22 -1.04 1.05
S 1.89 0.48 -0.32
C -0.86 0.86 -0.18
C -1.57 1.54 0.97
C -1.28 3.01 1.16
O -2.32 0.92 1.70
C 0.22 -2.38 -0.47
C 1.47 -2.20 -1.07
C 1.73 -1.06 -1.84
H 1.07 -1.43 1.58
H -0.75 -1.26 1.47
H -1.55 0.13 -0.61
H -0.57 1.58 -0.95
H -1.71 3.36 2.09
H -1.71 3.56 0.33
H -0.20 3.17 1.14
H -0.65 -1.98 -0.97
H 0.04 -3.27 0.11
H 2.31 -2.77 -0.70
H 0.91 -0.62 -2.41
H 2.70 -0.95 -2.31

Product (Å), +5.4 kcal/mol from the start
C 0.57 0.15 0.70
C 0.67 -0.16 1.99
S 2.03 0.23 -0.28
C -0.74 0.53 0.03
C -1.65 1.26 1.01
C -1.35 2.73 1.21
O -2.54 0.69 1.59
C 0.04 -2.72 -1.63
C 1.22 -2.15 -1.40
C 1.53 -0.73 -1.74
H 1.62 -0.46 2.41
H -0.19 -0.12 2.64
H -1.25 -0.37 -0.31
H -0.54 1.18 -0.82
H -1.91 3.11 2.06
H -1.65 3.27 0.31
H -0.28 2.89 1.35
H -0.77 -2.17 -2.10
H -0.15 -3.75 -1.36
H 2.01 -2.71 -0.92
H 0.69 -0.24 -2.24
H 2.40 -0.66 -2.40

Changing bonds at start, saddle and product (Å; atoms numbered as listed): C2–C8 1.54, 2.03, 4.48; S3–C10 4.18, 2.17, 1.82